Hydrogen transfer between molecules: 6 computed examples (electronic energies, gas phase; relative to separate molecules; products in contact; from a machine-learned potential)

(barrier, reaction energy; kJ/mol)
CCC(C)C=S.OC1ON=C1S>>CCC(C)C=[SH+].OC1ON=C1[S-]  75 ± 4  61 ± 4
C=C1C=CN=N1.CN(C)PBr>>CC1=CC=[N+]=N1.CN(C)[P-]Br  105 ± 9  46 ± 4
NC(F)CS.NSC(F)=C=S>>N/[S+]=C(\F)C=S.NC(F)C[S-]  106 ± 9  59 ± 9
C#Cc1coc(Cl)n1.CSS>>C#CC1=[N+]=C(Cl)OC1.CS[S-]  130 ± 9  106 ± 9
CSCSN.S=C1C=NPC1>>C/[S+]=C/SN.[S-]C1=CNPC1  155 ± 9  121 ± 9
COC(O)SC.OCC(=S)C=S>>C=[S+]C(O)OC.OC/C([S-])=C\S  189 ± 10  172 ± 9